Lowest calculated barriers found (gas phase, electronic energies; products apart; machine-learned potential)

Reactions of C=C(C=O)C(C)O

| product | barrier (kcal/mol) | reaction energy (kcal/mol) |
|---|---|---|
| C=C=CO.CC=O | 54.4 ± 0.3 | 41.9 ± 0.3 |
| C[C@@H]1O[C@]1(C)C=O | 74.6 ± 0.3 | 11.2 ± 0.3 |
| CC(=O)C(C)C=O | 74.7 ± 0.3 | -10.7 ± 0.3 |
| C=CC(=C)C=O.O | 76.6 ± 0.3 | 14.4 ± 0.3 |
| C[C@@]1(C=O)C[C@@H]1O | 77.6 ± 2.0 | 8.1 ± 0.3 |
| C[C@@]1(C=O)C[C@H]1O | 79.3 ± 0.3 | 9.4 ± 0.3 |
| C=CC=O.CC=O | 94.2 ± 0.3 | 17.2 ± 0.3 |
| C.C=C(C=O)C=O | 94.4 ± 0.3 | 14.2 ± 0.3 |